Calculated reactions, lowest barriers found (electronic energies, gas phase; products apart; machine-learned potential, ±0.6 kcal/mol)

Reactions of N#CC1COC(=S)N1
→ N#CC1COC(S)=N1: activation energy 41 kcal/mol, energy change 7 kcal/mol
→ S=C1N=CCO1.[C-]#[NH+]: activation energy 64 kcal/mol, energy change 42 kcal/mol
→ N#CC(CO)N=C=S: activation energy 81 kcal/mol, energy change 9 kcal/mol
→ N#CC(C=O)NC=S: activation energy 87 kcal/mol, energy change 10 kcal/mol
→ COC(=S)/N=C\C#N: activation energy 122 kcal/mol, energy change 22 kcal/mol